Calculated barriers (electronic energies, gas phase; relative to separate molecules; closed-shell steps only)

# C/C=C(\COC)N[SiH2]C

| product | barrier (kJ/mol) | kind |
|---|---|---|
| CC/C(COC)=N/[SiH2]C | 269 ± 3 | [1,3] hydrogen shift |


# C[C@H]1[C@@](C)(CO)C=N[C@@]1(C)S

| product | barrier (kJ/mol) | kind |
|---|---|---|
| C[C@H]1[C@@](C)(CO)C=[NH+][C@@]1(C)[S-] | 134 ± 3 | [1,3] hydrogen shift |
| CCC(C)(/C=N\C(C)=S)CO | 303 ± 3 |  |


# SC1=COC[C@H]2C[C@@H]12

| product | barrier (kJ/mol) | kind |
|---|---|---|
| C=CC/C=C(/S)C=O | 153 ± 2 |  |
| SC1=C[C@H]2CO[C@@H]1C2 | 206 ± 9 | [1,3] shift of a group |
| C[C@H]1C=C2S[C@H]2OC1 | 260 ± 2 |  |


# N[C@]1(F)O[C@H]1Cl.S=C1ONS1

| product | barrier (kJ/mol) | kind |
|---|---|---|
| F[C@@]1(N[C@]2(S)ONS2)O[C@H]1Cl | 157 ± 3 | addition |


# C=C/C(=C/C)[C@H](S)[C@H](C)O

| product | barrier (kJ/mol) | kind |
|---|---|---|
| C=C[C@]1(CC)S[C@@H]1[C@H](C)O | 210 ± 3 |  |
| CC(O)C=S.CC=C=CC | 212 ± 3 |  |
| C/C=C1/CCS[C@@H]1[C@H](C)O | 268 ± 9 |  |
| C=C/C(=C/C)CS.CC=O | 370 ± 3 | loss of acetaldehyde |


# C=C(C)[C@]1(C)[BH2-][O+](C)[C@@H]1C

| product | barrier (kJ/mol) | kind |
|---|---|---|
| C=C[O+](C)[BH2-]C(C)=C(C)C | 236 ± 3 |  |


# CC1CC(Cl)=C1CN

| product | barrier (kJ/mol) | kind |
|---|---|---|
| C=C(Cl)/C(=C/C)CN | 144 ± 2 | ring opening |
| C=C1C(Cl)=CC1C.N | 311 ± 2 | loss of ammonia |
| CC1C/C1=C(\Cl)CN | 312 ± 2 |  |
| C[C@H]1C[C@H](Cl)[C@]12CN2 | 356 ± 3 |  |


# C=[N+]=C1O[BH2-]C(OCN)=C1C

| product | barrier (kJ/mol) | kind |
|---|---|---|
| C=NC1=C(C)C(OCN)BO1 | 48 ± 3 | [1,2] hydrogen shift |
| NC/[O+]=C1\[BH2-]OC2=NCCC21 | 388 ± 3 |  |